Easiest computed reactions found for O=C(O)CCCO, by partner (electronic energies, gas phase; relative to separate molecules; closed-shell steps only; machine-learned potential)

| partner | products | barrier (kcal/mol) | reaction energy (kcal/mol) |
|---|---|---|---|
| furan | O=C(CCCO)OC1CC=CO1 | 39.5 ± 0.5 | -2.0 ± 0.5 |
| imidazole | O=C(CCCO)OC1CNC=N1 | 40.5 ± 0.8 | 5.4 ± 0.8 |
| methanethiol | CSC(O)(O)CCCO | 44.4 ± 0.6 | 6.2 ± 0.6 |
| isoprene | C=CC(C)(C)C(O)CCC(=O)O | 55.0 ± 2.1 | -21.3 ± 0.5 |